[4+2] cycloaddition, calculated (gas phase, electronic energies; relative to separate molecules; machine-learned potential, ±0.8 kcal/mol)

(reaction energy; kcal/mol)
C1=C2CC2=CS1.CC(=O)OBr → C[C@@]1(OBr)O[C@@H]2S[C@H]1C1=C2C1: 19.2
C=C1CC1(C)Cl.C=C=C=CN=C → C=C=C1C=NC[C@@]2(C1)C[C@]2(C)Cl: -70.2
C=Nc1onnc1F.S=c1occn1Cl → C=N[C@@]12ON(N=C1F)S[C@@]21OC=CN1Cl: 28.6
C=Nc1onnc1F.S=c1occn1Cl → F[C@@]12N=NOC1=NC[C@@H]1OC(=S)N(Cl)[C@@H]12: -30.4
C/C=C(/Br)C=O.C=CC(=N)N → C[C@@H]1C[C@H](C(=N)N)OC=C1Br: -30.3
C=C1CC1PC.N=C/C(O)=C/F → CP[C@@H]1C[C@]12CNC=C(O)[C@@H]2F: -44.2